Loss of isocyanic acid, calculated barrier (gas phase, no zero-point energy; closed-shell steps only; machine-learned potential, ±2 kJ/mol)

barrier in kJ/mol
N#COC(=S)C1CN1 | N=C=O.S=C=C1CN1 | 183
CCSC(N)=O | CCS.N=C=O | 220
C=C(C)C(N)C(N)=O | CC(C)=CN.N=C=O | 224
CN=C=C=C(C)C(N)=O | CC#C/C=N\C.N=C=O | 252
CN=C=C=C(C)C(N)=O | CC=C=C=NC.N=C=O | 343
C=C(C)C(N)C(N)=O | C=C(C)CN.N=C=O | 382